Substituent effects on [R]C1CO1 with hydrogen chloride, calculated (gas phase, electronic energies; relative to separate molecules; lowest routes found)

R = tert-butyl: CC(C)(C)C1CO1.Cl → CC(C)(C)C(O)CCl

| R | barrier (kcal/mol) | reaction energy (kcal/mol) |
|---|---|---|
| aminomethyl | 34.1 ± 0.4 | -33.1 ± 0.4 |
| silyl | 34.2 ± 0.4 | -30.7 ± 0.3 |
| H | 34.6 ± 0.3 | -32.6 ± 0.3 |
| tert-butyl | 34.7 ± 0.6 | -30.7 ± 0.6 |
| cyanomethyl | 35.5 ± 0.5 | -32.7 ± 0.5 |
| vinyl | 35.5 ± 0.4 | -30.4 ± 0.4 |
| hydroxy | 36.1 ± 0.3 | -34.3 ± 0.3 |
| carbamoyl | 37.5 ± 0.5 | -32.1 ± 0.5 |
| chloro | 38.7 ± 0.4 | -34.1 ± 0.3 |